Easiest reactions found, calculated (electronic energies, gas phase; relative to separate molecules; products apart, ions in contact; closed-shell steps only; machine-learned potential)

reaction, barrier, reaction energy (kcal/mol)
C=C1C=NC(OC)=CC(C)C1>>C=C1CN=C(OC)C=C(C)C1,29.9 ± 0.8,-10.8 ± 0.8
C=C1C=NC(OC)=CC(C)C1>>C=C1CN=C(OC)[C@H]2C[C@H]2C1,58.2 ± 0.8,-0.4 ± 0.8
C=C1C=NC(OC)=CC(C)C1>>C=C1CN=C(OC)[C@H]2[C@@H](C)[C@@H]12,82.0 ± 0.8,-3.5 ± 0.8
CC#CC(/C=N\S)N=O>>C/C=C1\[C@H](N=O)[C@H]1N=S,46.4 ± 2.1,15.8 ± 2.1
CC#CC(/C=N\S)N=O>>C=C=C1C(/C=N\S)N1O,52.8 ± 0.6,16.8 ± 0.6
CC#CC(/C=N\S)N=O>>C=C=C1[C@H](N=O)[C@H]1NS,56.8 ± 0.6,21.1 ± 0.7
COC#CF.O=C=C1CPN1>>CO/C(=C\F)C(=O)C12C=[PH]1N2,24.8 ± 0.8,-80.2 ± 0.8
CN(CO)[Si](C)(N)C=S>>CN1CO[C@H](S)[Si@]1(C)N,32.2 ± 0.6,-4.6 ± 0.6
CN(CO)[Si](C)(N)C=S>>C=NC.C[Si](N)(O)C=S,38.3 ± 0.6,1.7 ± 0.6
CN(CO)[Si](C)(N)C=S>>C=O.CN[Si](C)(N)C=S,44.4 ± 0.7,19.9 ± 0.6
CN(CO)[Si](C)(N)C=S>>CN(CO)[Si@]1(C)N[C@H]1S,60.0 ± 0.6,25.6 ± 0.6
CN=C=C(Br)C(C)C>>C/N=C(\Br)[C@H]1C[C@H]1C,57.1 ± 0.6,-9.3 ± 0.6
CN=C=C(Br)C(C)C>>Br.C=NC#CC(C)C,59.5 ± 0.6,27.3 ± 0.6
CN=C=C(Br)C(C)C>>Br.CN=C=C=C(C)C,65.0 ± 2.1,26.4 ± 0.6
C/C=C1\[SiH2]N[C@H](C)S[C@H]1O>>C/C=C(/C=O)[SiH2]NC(C)S,48.3 ± 0.7,3.7 ± 0.7
C/C=C1\[SiH2]N[C@H](C)S[C@H]1O>>C=CSC(O)/C(=C/C)[SiH2]N,79.0 ± 0.7,10.9 ± 0.7
C/C=C1\[SiH2]N[C@H](C)S[C@H]1O>>CC[C@@]12C[C@@H](N[SiH2]1)S[C@H]2O,96.3 ± 0.7,-9.5 ± 0.7
CC/C(=C/C=O)CCl>>CCC(/C=C\O)=C\Cl,30.3 ± 0.6,6.3 ± 0.6
CC/C(=C/C=O)CCl>>CCC1(CCl)C=CO1,49.9 ± 0.6,21.6 ± 0.6
CC/C(=C/C=O)CCl>>C=C(CC)C(Cl)C=O,55.2 ± 2.1,3.2 ± 0.6
CC/C(=C/C=O)CCl>>O/C=C\C1(CCl)CC1,57.1 ± 0.6,12.9 ± 0.6
CC/C(=C/C=O)CCl>>C=C(C=C=O)CC.Cl,59.9 ± 0.6,14.9 ± 0.6
CC/C(=C/C=O)CCl>>C/C=C(\C=C/O)CCl,61.6 ± 0.6,5.0 ± 0.6
CC/C(=C/C=O)CCl>>CCC(=C=CO)CCl,72.4 ± 0.6,22.2 ± 0.6
CC(=O)CC(C)(NBr)C(C)C>>CC(C)[C@]1(C)C[C@](C)(O)N1Br,46.0 ± 0.8,7.3 ± 0.8
CC(=O)CC(C)(NBr)C(C)C>>CC(=O)CC1(C(C)C)C[NH2+]1.[Br-],55.2 ± 0.8,-7.0 ± 0.8
CC(=O)CC(C)(NBr)C(C)C>>C=C(O)CC(C)(NBr)C(C)C,70.0 ± 0.8,7.9 ± 0.8
CC(=O)CC(C)(NBr)C(C)C>>C.CC(C)C1(C)CC(=O)N1Br,84.5 ± 0.8,6.2 ± 0.8
CC(=O)CC(C)(NBr)C(C)C>>C.CC(=O)C/C(=N/Br)C(C)C,94.0 ± 0.8,8.7 ± 0.8
C/C(O)=[O+]\CC1CC1>>C=C1CC1.CC(O)=[OH+],45.9 ± 0.3,21.6 ± 0.3
CC[C@]1(F)[C@H](C)[C@]1(F)Br>>CCC1=C(C)C1(F)Br.F,69.0 ± 0.6,18.0 ± 0.6
CC1C=CC(C=N)=C=C1Cl>>C/C=C/C=C(\C#CCl)C=N,30.8 ± 0.7,-4.2 ± 0.7
CC1C=CC(C=N)=C=C1Cl>>C[C@H]1C#CC(C=N)=C[C@@H]1Cl,50.1 ± 0.7,14.4 ± 0.7
C1=[NH+][CH-]CC1.Cc1oo[nH]oc1S>>C1=[NH+]CCC1.CC(=O)C(=O)[S-].N=O,-1.7 ± 0.9,-121.1 ± 2.2